Addition, calculated (electronic energies, gas phase; relative to separate molecules; closed-shell steps only; machine-learned potential)

reaction energy, barrier in eV
C=CO.N#CCCN=C=N>>N=C=NCCC(=N)CC=O  -0.59 ± 0.03  1.07 ± 0.03
C=P.N=C=NCc1ccc(Cl)cc1>>CPC1C=C(Cl)C=C/C1=C/N=C=N  -0.34 ± 0.04  1.09 ± 0.04
COC(=O)CN=C=N.NO>>COC(O)(CN=C=N)NO  -0.03 ± 0.03  1.51 ± 0.03
CNC.O=C1C=C([SiH3])C(=O)N1>>CN(C)C1(O)NC(=O)C=C1[SiH3]  -0.14 ± 0.03  1.53 ± 0.03
C#N.C=C(C)C1=CC(=O)NC1=O>>CC(C)=C1C(=O)NC(=O)C1C#N  -1.09 ± 0.04  1.58 ± 0.04
Br.C#CC1=CC(=O)NC1=O>>C=C(Br)C1=CC(=O)NC1=O  -1.50 ± 0.03  1.58 ± 0.09
N.O=C1C=C(Br)C(=O)N1>>NC1(O)NC(=O)C=C1Br  -0.06 ± 0.03  1.60 ± 0.03
N#CC1=CC(=O)NC1=O.O=CO>>N#CC1(OC=O)CC(=O)NC1=O  -0.36 ± 0.04  1.69 ± 0.04
CC(=O)O.CC(C)CN=C=N>>C=C(O)O/C(N)=N\CC(C)C  0.52 ± 0.03  1.77 ± 0.03
Br.CC1=CC(=O)NC1=O>>C[C@@H]1C(=O)NC(=O)[C@H]1Br  -0.63 ± 0.03  1.91 ± 0.03
Cl.O=C1C=C(C(F)(F)F)C(=O)N1>>O=C1NC(=O)[C@@H](C(F)(F)F)[C@@H]1Cl  -0.72 ± 0.04  2.10 ± 0.04
CCC1=CC(=O)NC1=O.NO>>CC[C@@H]1C(=O)NC(=O)[C@H]1ON  -0.62 ± 0.03  2.19 ± 0.03
C=CC=C.N=C=NCOC(F)(F)F>>C=C=CCN/C=N/COC(F)(F)F  -0.21 ± 0.04  2.69 ± 0.04
C=CN(C)C.CCN=C=N>>CCN=C=NCCN(C)C  -0.49 ± 0.03  2.83 ± 0.03
COCCN=C=N.CP(C)C>>COCCNC(=N)CP(C)C  -1.04 ± 0.03  3.11 ± 0.03